Isomers, calculated energies in kcal/mol (gas phase, no zero-point energy; best shapes found)

C/C=C/C/C(N)=C/N < C=C(CC)C(N)C=N < CC[C@H]1C[C@]1(N)C=N < CCC(C)C(N)=C=N < CCCCC(N)=C=N
0.0, 2.8 ± 0.6, 4.9 ± 0.6, 11.2 ± 0.6, 12.3 ± 0.6

---

C=N[SiH](C)C1=[SiH]S1 < [S-]C1=[Si]2C[NH+]2C[SiH2]1 < S=C1[SiH2]CN2C[SiH]12 < SC1=[SiH]CN2C[SiH]12 < SC1=[Si]2CN2C[SiH2]1
0.0, 4.2 ± 0.5, 5.3 ± 0.5, 15.5 ± 0.5, 18.8 ± 0.5

---

C=NN(C)C(CC)C(C)=N < CC/C=C(\C)NC/N=N\C < C=C([NH-])C(CC)/[N+](C)=N\C
0.0, 12.8 ± 0.7, 52.7 ± 2.1

---

CCC1=N[C@H](C)C[C@H]1N < C/C=C/C(N)C(=N)CC < CCC1=N[C@H](CC)[C@@H]1N < C/C=[C-]/C([NH3+])C(=N)CC
0.0, 15.7 ± 0.6, 22.8 ± 0.6, 77.9 ± 0.6